Lowest calculated barriers found (electronic energies, gas phase; relative to separate molecules; products apart, ions in contact; closed-shell steps only; from a machine-learned potential)

Start: CC#CCNOC(C)=O

| product | barrier (kcal/mol) | reaction energy (kcal/mol) |
|---|---|---|
| CC#CC=N.CC(=O)O | 43.2 ± 0.6 | -24.3 ± 0.6 |
| C=C=C(C)C(C)=O.N=O | 76.5 ± 0.6 | 36.3 ± 0.6 |
| CC1=C=CNOC(C)O1 | 77.6 ± 0.7 | 29.3 ± 0.7 |

Start: CCC(F)(CC)N=C(C)C

| product | barrier (kcal/mol) | reaction energy (kcal/mol) |
|---|---|---|
| C/C=C(/CC)N=C(C)C.F | 41.6 ± 0.7 | 14.0 ± 0.7 |
| C=C.CC/C(F)=N/C(C)C | 60.4 ± 0.7 | 24.7 ± 0.7 |
| C=C(C)NC(F)(CC)CC | 68.0 ± 0.7 | 4.4 ± 0.7 |

Start: CB1CCC1(C)C

| product | barrier (kcal/mol) | reaction energy (kcal/mol) |
|---|---|---|
| C=C(C)CCBC | 25.6 ± 0.5 | 1.5 ± 0.5 |
| CBC1CC1(C)C | 52.2 ± 0.6 | 2.5 ± 0.5 |
| C=BCCC(C)C | 55.1 ± 0.5 | 16.3 ± 0.5 |
| C=BC(C)(C)CC | 55.6 ± 0.5 | 18.3 ± 0.5 |

Start: C=CC#CN(C)N

| product | barrier (kcal/mol) | reaction energy (kcal/mol) |
|---|---|---|
| C=[N+](N)[C-]=C=CC | 68.7 ± 0.7 | 33.0 ± 0.5 |
| C=C=C=C=NC.N | 69.4 ± 0.5 | -1.8 ± 0.5 |
| C=CC#CN=C.N | 74.7 ± 0.5 | -9.1 ± 0.5 |

Start: CC(=O)O/C=C\C=[NH2+]

| product | barrier (kcal/mol) | reaction energy (kcal/mol) |
|---|---|---|
| CC(=O)[NH2+]/C=C\C=O | 32.1 ± 0.6 | 23.4 ± 0.6 |
| C=C=O.[NH2+]=CCC=O | 47.3 ± 0.6 | 31.9 ± 0.6 |

Start: C/C(Cl)=C\C(O)[SiH](C)C

| product | barrier (kcal/mol) | reaction energy (kcal/mol) |
|---|---|---|
| C=C(Cl)/C=C/O.C[SiH2]C | 58.7 ± 0.6 | 23.7 ± 0.6 |
| C=[SiH]C.CC(Cl)/C=C\O | 61.3 ± 0.6 | 45.9 ± 0.6 |
| C=C(Cl)/C=C/[SiH](C)C.O | 61.6 ± 0.7 | 6.1 ± 0.6 |
| C=C(Cl)/C=C\O.C[SiH2]C | 62.5 ± 0.6 | 23.0 ± 0.6 |
| CC#CC(O)[SiH](C)C.Cl | 67.0 ± 0.6 | 29.1 ± 0.6 |
| C=C=CC(O)[SiH](C)C.Cl | 69.2 ± 0.6 | 31.5 ± 0.6 |
| C[C@H](Cl)[C@H]1O[C@@H]1[SiH](C)C | 74.6 ± 0.6 | 8.9 ± 0.6 |

Start: CC1(S)CCCS1

| product | barrier (kcal/mol) | reaction energy (kcal/mol) |
|---|---|---|
| CC(=S)CCCS | 39.6 ± 0.5 | 14.1 ± 0.5 |
| CC1=CCCS1.S | 53.2 ± 0.5 | 17.7 ± 0.5 |
| C=C1CCCS1.S | 54.7 ± 0.5 | 19.5 ± 0.5 |
| C=C(S)CCCS | 64.8 ± 2.1 | 19.5 ± 0.5 |
| C/C(S)=C/CCS | 68.3 ± 2.1 | 16.5 ± 0.5 |
| SC1CCCSC1 | 96.1 ± 0.5 | 1.1 ± 0.5 |

Start: C=C=NCS.FC[C@H]1C[C@@H]1Cl

| product | barrier (kcal/mol) | reaction energy (kcal/mol) |
|---|---|---|
| C/C(=N/CS)[C@H]1[C@H](Cl)[C@H]1CF | 66.2 ± 0.8 | -34.0 ± 0.8 |